Computed reactions, easiest found (gas phase, electronic energies; products apart; closed-shell steps only; ±1 kcal/mol)

**COP(=O)(OC)OCCCCC(C)=O**
* C=CCCC(C)=O.COP(=O)(O)OC, barrier 63.0 kcal/mol   ΔE = 14.9 kcal/mol
* C.COP(=O)(OC)OCCCC=C=O, barrier 89.8 kcal/mol   ΔE = 28.0 kcal/mol  (loss of methane)
* CC(=O)CCCC=O.CO[PH](=O)OC, barrier 97.7 kcal/mol   ΔE = 39.5 kcal/mol

**NCCCCCOS(=O)(=O)O**
* NCCCCC[OH+]S(=O)(=O)[O-], barrier 37.7 kcal/mol   ΔE = 14.2 kcal/mol  ([1,3] hydrogen shift)
* C=CCCCOS(=O)(=O)O.N, barrier 72.7 kcal/mol   ΔE = 13.6 kcal/mol  (loss of ammonia)